Computed activation energies (gas phase, no zero-point energy; relative to separate molecules; closed-shell steps only; from a machine-learned potential)

From N=C1COCCP1

| product | barrier (kcal/mol) | kind |
|---|---|---|
| NC1=PCCOC1 | 48.1 ± 0.5 | [1,3] hydrogen shift |
| C=C(N)PCC=O | 58.9 ± 0.5 |  |
| N#CCOCCP | 69.3 ± 0.5 |  |
| C=CPC(=N)CO | 78.0 ± 0.5 |  |
| C=COCC(=N)P | 80.5 ± 0.5 |  |

From C=C=C1CN[C@@H](C)[C@@H]1CF

| product | barrier (kcal/mol) | kind |
|---|---|---|
| CC#CCNC(C)/C=C/F | 59.5 ± 0.7 |  |
| C=C=C(CN)C(C=C)CF | 73.5 ± 0.7 |  |

From F[C@@]12CS[C@@H](C1)C(Br)=N2

| product | barrier (kcal/mol) | kind |
|---|---|---|
| C=S.FC1=NC(Br)=CC1 | 44.6 ± 0.6 | retro-[4+2] cycloaddition |
| C=CC1(Br)N=C(F)CS1 | 65.4 ± 0.8 |  |
| BrC1=NC2=CSC1C2.F | 98.7 ± 0.6 | loss of hydrogen fluoride |

From C=C(N)C(C)=C=C(O)[SiH3]

| product | barrier (kcal/mol) | kind |
|---|---|---|
| C/C(C#CO)=C(\N)C[SiH3] | 33.7 ± 0.6 | [1,5] shift of a group |
| CC1=C(N)C/C1=C(\O)[SiH3] | 34.4 ± 0.6 | ring closure (ring of 4) |
| C/C(C#C[SiH3])=C(\N)CO | 76.7 ± 0.7 | [1,5] shift of a group |
| C.C=C(N)C#CC(=O)[SiH3] | 89.2 ± 0.6 | loss of methane |

From CC/C=C/C1=COO1.N#CC1=CS1

| product | barrier (kcal/mol) | kind |
|---|---|---|
| CC[C@@H]1C=C2OO[C@@H]2[C@H]2S[C@]21C#N | 3.4 ± 0.9 | [4+2] cycloaddition |

From COC(C)=C=C(C)Br

| product | barrier (kcal/mol) | kind |
|---|---|---|
| Br.C=C(C#CC)OC | 31.9 ± 0.6 | loss of hydrogen bromide |
| CC#CC(C)(Br)OC | 34.1 ± 0.6 | [1,3] shift of a group |
| C=O.CC#CC(C)Br | 53.6 ± 0.6 | loss of formaldehyde |
| C=C=C=C(C)Br.CO | 82.5 ± 0.6 | loss of methanol |

From CCC(C)NNN

| product | barrier (kcal/mol) | kind |
|---|---|---|
| CCC(C)N=N.N | 43.9 ± 0.5 | loss of ammonia |
| C=CCC.NNN | 100.0 ± 0.5 |  |

From C#CN=C=S.CB(O)OC#N

| product | barrier (kcal/mol) | kind |
|---|---|---|
| C=C(N=C=S)OB(C)OC#N | 44.9 ± 0.8 | addition |
| C#C/N=C(/S)OB(C)OC#N | 47.5 ± 0.8 | addition |
| CB(OC#N)O/C=C/N=C=S | 55.6 ± 0.8 | addition |
| C#C/N=C(/OB(C)O)SC#N | 64.1 ± 0.8 |  |

From C=C=C=CCCl

| product | barrier (kcal/mol) | kind |
|---|---|---|
| C=C=C(Cl)C=C | 50.8 ± 2.0 | [1,3] shift of a group |
| C=CC#CCCl | 52.4 ± 0.4 | [1,5] shift of a group |
| C=C=C1CC1Cl | 55.0 ± 2.1 |  |
| CC#C/C=C/Cl | 62.2 ± 0.4 | [1,5] hydrogen shift |
| C=C=C/C=C/Cl | 67.2 ± 0.4 | [1,3] hydrogen shift |

From CON1CC1=S.O=CC(O)Cl

| product | barrier (kcal/mol) | kind |
|---|---|---|
| CONCC(=S)OC(Cl)C=O | 29.1 ± 0.8 |  |
| CON1C[C@@]1(S)O[C@H](Cl)C=O | 33.8 ± 0.8 | addition |

From CN(OC1(C)C=CC1)C(=O)Cl

| product | barrier (kcal/mol) | kind |
|---|---|---|
| C=C/C=C(\C)ON(C)C(=O)Cl | 34.5 ± 0.8 | ring opening |

From N#CO[C@@]1(Cl)C[C@@H](O)CS1

| product | barrier (kcal/mol) | kind |
|---|---|---|
| N=C=O.OC1C=C(Cl)SC1 | 24.0 ± 0.7 | loss of isocyanic acid |
| Cl.N#COC1=CC(O)CS1 | 40.7 ± 0.7 | loss of hydrogen chloride |
| N#COC1(Cl)CC=CS1.O | 69.8 ± 0.7 | loss of water |
| N#COC1(Cl)C=CCS1.O | 70.5 ± 0.7 | loss of water |
| C=C(O)CC(S)(Cl)OC#N | 84.2 ± 2.1 |  |